Isomers, calculated energies in kcal/mol (gas phase, electronic energies; best shapes found; ±0.6 kcal/mol)

C=CC1=C(C)N[C@@H](O)[C@@H]1OC < C=C1N[C@@H](O)[C@H](OC)/C1=C/C < C=C[C@]12[C@@H](OC)[C@@]1(O)N[C@@H]2C
0, 4, 37

---

CC/C(=C\S)C(N)Cl < CC[C@@H](C=S)[C@@H](N)Cl < CC[C@@H](N)[C@H](Cl)C=S < CC[C@H]1[C@H](S)N[C@H]1Cl
0, 1, 5, 8